Calculated barriers (electronic energies, gas phase; relative to separate molecules; closed-shell steps only)

Start: CC(C)(C)c1ncccc1C(F)F
1. C.CC(C)=c1ncccc1=C(F)F; Ea = 384 ± 9 kJ/mol
Start: C=C1OC(C)(O)N1O
1. C/C(O)=N/O.C=C=O; Ea = 114 ± 2 kJ/mol
2. C/C(O)=N\O.C=C=O; Ea = 135 ± 2 kJ/mol
3. CC1=[N+]([O-])C(C)(O)O1; Ea = 158 ± 2 kJ/mol
4. CC(=O)N(O)C(C)=O; Ea = 165 ± 2 kJ/mol
5. C=C1OC(C)(O)[NH+]1[O-]; Ea = 392 ± 3 kJ/mol
Start: FC(F)(F)C1=CCC1.P
1. FC(F)(F)C1(P)CCC1; Ea = 189 ± 9 kJ/mol
Start: [BH3-][SH+]CCN
1. BSCCN.[H][H]; Ea = 105 ± 2 kJ/mol
2. [BH3-][S+]1CC1N.[H][H]; Ea = 236 ± 2 kJ/mol
3. N.[BH3-][SH+]C=C; Ea = 271 ± 1 kJ/mol